Substitution at carbon: 4 computed examples (electronic energies, gas phase; relative to the pair in contact; closed-shell steps only; machine-learned potential, ±0.7 kcal/mol)

(barrier; kcal/mol)
C=[N+]([O-])[O-].FCCN=C=S → C=[N+]([O-])OCCF.N#C[S-]: 58.1
C=[N+]([O-])[O-].N#CCC=[N+]=[N-] → C=[N+]([O-])OCC=[N+]=[N-].[C-]#N: 47.0
C=[N+]([O-])[O-].FCCN=C=S → N#C[S-].O=[N+]([O-])CCCF: 25.9
C=[N+]([O-])[O-].N#CCC=[N+]=[N-] → [C-]#N.[N-]=[N+]=CCC[N+](=O)[O-]: 48.9